Addition, calculated (electronic energies, gas phase; relative to the pair in contact; from a machine-learned potential, ±0.7 kcal/mol)

(barrier, reaction energy; kcal/mol)
- C#CCCOP(=O)(O)O.[F-] → C=C(F)CCOP(=O)([O-])O: 12.6, -43.4
- C=CC(=O)C=C.CS(=O)[O-] → C=CC(=O)C(C)S(=C)(=O)[O-]: 31.7, 1.1
- COP(=O)(O)O.O=[N+]=O → CO[P+](O)(O)OON=O: 34.3, 30.1
- CC#[O+].COP(=O)(O)O → COP(=O)(O)OC(C)=[OH+]: 37.8, -9.6
- C=CC(=O)C=C.CS(=O)[O-] → C=[C-]C(O)(C=C)S(C)(=O)=O: 52.4, 39.4